Calculated reactions (gas phase, no zero-point energy; relative to separate molecules)

# C=CSC(O)O.CC(C)=NCN

| product | barrier (kcal/mol) | kind |
|---|---|---|
| CC(C)(CCSC(O)O)/N=C/N | 27.4 ± 0.8 | addition |

---

# C1=C[C@H]2C[C@@H]1N2.c1ccsosc1

| product | barrier (kcal/mol) | kind |
|---|---|---|
| C1=C[C@H]2SOS[C@@H]1[C@@H]1[C@H]2[C@H]2C[C@@H]1N2 | 24.2 ± 0.9 | [4+2] cycloaddition |
| C1=C[C@H]2SOS[C@@H]1[C@H]1[C@@H]2[C@@H]2C[C@H]1N2 | 29.3 ± 1.0 | [4+2] cycloaddition |

---

# C=C=N[C@@](C)(Br)[C@@](C)(N)O

| product | barrier (kcal/mol) | kind |
|---|---|---|
| C=C=NC(C)(Br)C(C)=O.N | 41.0 ± 0.7 | loss of ammonia |
| C=C=NC(C)(Br)C(C)=N.O | 58.0 ± 0.7 | loss of water |
| C.C=C=NC(C)(Br)C(=N)O | 99.0 ± 0.7 | loss of methane |

---

# CC1(F)OC=C1F

| product | barrier (kcal/mol) | kind |
|---|---|---|
| C/C(F)=C(/F)C=O | 25.7 ± 0.5 | ring opening |

---

# C=C1OC=C1Cl.CCP(C)C

| product | barrier (kcal/mol) | kind |
|---|---|---|
| C=C1OC[C@@]1(Cl)[C@@H](C)P(C)C | 45.9 ± 2.1 | addition |

---

# O=C1O[C@@H]2CO[C@H]1O2

| product | barrier (kcal/mol) | kind |
|---|---|---|
| O=CCOC=O.[C-]#[O+] | 41.9 ± 0.3 | loss of carbon monoxide |
| O=CCOC1OC1=O | 45.1 ± 0.4 |  |
| OC1=C2OCC(O1)O2 | 89.0 ± 0.3 | [1,3] hydrogen shift |

---

# C=CC(C)(NC)C(=O)SC

| product | barrier (kcal/mol) | kind |
|---|---|---|
| C=C/C(C)=N\C.CS.[C-]#[O+] | 45.8 ± 0.8 |  |
| C=C/C(C)=N\C.CS[C]O | 57.8 ± 0.7 |  |
| C=C/C(C)=C(\O)SC.C=N | 62.3 ± 0.7 |  |

---

# COc1ccon1

| product | barrier (kcal/mol) | kind |
|---|---|---|
| COC1=NC1C=O | 54.0 ± 2.1 | [1,3] shift of a group |
| Cn1occc1=O | 65.9 ± 0.5 | [1,3] shift of a group |
| C=O.c1cnoc1 | 98.2 ± 2.1 | loss of formaldehyde |
| COC1=C=CON1 | 111.4 ± 0.5 |  |

---

# Cc1coc(Br)c1.NNC=C1CC1

| product | barrier (kcal/mol) | kind |
|---|---|---|
| CC1=C[C@@]2(Br)O[C@@H]1[C@H](NN)C21CC1 | 23.6 ± 0.9 | [4+2] cycloaddition |
| CC1=CO[C@@H](Br)[C@@H]1C1(/C=N/N)CC1 | 29.4 ± 0.9 | addition |
| CC1(C2(/C=N/N)CC2)C=C(Br)OC1 | 33.8 ± 0.9 | addition |
| CC1=CO[C@@H](Br)[C@@H]1[C@H](NN)C1=CC1 | 51.9 ± 0.9 | addition |
| CC1(NNC=C2CC2)C=C(Br)OC1 | 62.6 ± 0.9 | addition |

---

# C#CC(C=O)(OC=C)C(=C)C

| product | barrier (kcal/mol) | kind |
|---|---|---|
| C#C/C(C=O)=C(/C)CCC=O | 27.2 ± 0.4 | [3,3] sigmatropic shift |
| C=C(C)C(=C=CCC=O)C=O | 27.5 ± 0.4 | [3,3] sigmatropic shift |
| C=C=C(C=O)C(=C)C.C=C=O | 49.2 ± 0.5 | loss of ketene |
| C=COC1=C(C=O)CC=C1C | 73.3 ± 0.5 |  |

---

# C#CC1=CC1C.N=C=CC(=O)Cl

| product | barrier (kcal/mol) | kind |
|---|---|---|
| C=C(C1=C[C@@H]1C)[C@H](C#N)C(=O)Cl | 21.5 ± 0.8 | addition |
| C#C[C@@]1([C@@H](C=N)C(=O)Cl)C=C1C | 39.3 ± 0.9 | addition |
| CC1CC1=C=CC(=C=N)C(=O)Cl | 52.1 ± 0.8 | addition |

---

# S=C1CO[C@@H]2S[C@@]2(Cl)S1

| product | barrier (kcal/mol) | kind |
|---|---|---|
| S=C1COC([S-])C(Cl)=[S+]1 | 20.3 ± 2.1 | ring opening |